Isomers by computed energy, kcal/mol (gas phase, no zero-point energy; best shapes found)

O=C(O)C1=COCCCO1 < O=C[C@@H]1OC[C@@H](CO)C1=O < C=CCOC(C=O)C(=O)O < C=CCOC(C=O)=C(O)O ≈ C=CCO[C@@H]1C(=O)O[C@@H]1O
0, 8 ± 1, 10 ± 1, 16 ± 1, 16 ± 1

---

C#CC1COC1=O < O=C1C=C=CCO1 ≈ C#CC(=C=O)CO < C#CC1=C(O)OC1
0, 13 ± 1, 13 ± 1, 25 ± 1

---

O=C1OCC1C(F)(F)F < O=C(F)OCC=C(F)F < O=C=C(CO)C(F)(F)F < OC1=C(C(F)(F)F)CO1
0, 9 ± 1, 16 ± 1, 29 ± 1

---

O=C(O)[C@@H]1O[C@@H]2C[C@H]1CO2 < O=C(O)[C@H](O)[C@H]1C[C]OC1 < O=C(O)C(=O)C1C[CH-][OH+]C1
0, 47 ± 1, 89 ± 1

---

OC1OCC/C1=C/CS < C=CC1(C(O)O)CCS1 < C=C/C(=C/CS)C(O)O < OC(O)C1=CCC1CS < C[C@@H]1O[C@H](O)/C1=C\CS < C=C[C@@]1(CCS)O[C@@H]1O
0, 4 ± 1, 8 ± 1, 14 ± 1, 15 ± 1, 20 ± 1

---

O=C=C=C=NO < O=C=C=CN=O < C#CC(=O)N=O < O=C1C=C=NO1
0, 13 ± 2, 16 ± 2, 21 ± 2

---

O=C1CC(=O)C(CO)N1 < CC(=O)NC1COC1=O < C/C(O)=N\C1COC1=O < CC(=O)NC(=C=O)CO < CC(=O)NC1=C(O)OC1
0, 6 ± 1, 17 ± 1, 24 ± 1, 33 ± 1

---

SN(Br)C1C=NN1 < BrN1S[C@@H]2NN[C@@H]21 < [S-]N(Br)C1C=[NH+]N1
0, 7 ± 1, 32 ± 1

---

COC(C)(O)C(O)=C=S < COC(C)=C=C(O)SO < COC(C)(O)C#CSO
0, 20 ± 1, 21 ± 1

---

CC1=NCCSC1C#N < C=C1NCCSC1C#N < C/C(=C/C#N)NCC=S < C=NC(=C)C(C#N)SC < C=C1C2SCCN1C2=N < C=C(C=C=N)NCC=S < C=C1[NH2+]CCS[C-]1C#N < C=C=NCCSC=C=N
0, 7 ± 1, 13 ± 1, 23 ± 1, 36 ± 1, 42 ± 1, 49 ± 1, 51 ± 1